Easiest reactions found, calculated (electronic energies, gas phase; from a machine-learned potential)

# CCC1O[SiH2]COC1=S

| product | barrier (kcal/mol) | reaction energy (kcal/mol) |
|---|---|---|
| CC[C@H]1O[Si@@H](C)OC1=S | 50.8 ± 0.6 | -54.7 ± 0.6 |
| CC[C@H]1O[Si@H](C)OC1=S | 51.0 ± 0.6 | -54.3 ± 0.6 |
| CCC1=C(S)OC[SiH2]O1 | 56.8 ± 0.6 | 6.1 ± 0.6 |
| C=[SiH]OC(CC)C(=O)S | 60.0 ± 2.1 | 15.2 ± 0.6 |
| C/C=C/C(=S)OC[SiH2]O | 66.1 ± 0.6 | -5.3 ± 0.6 |
| C/C=C\C(=S)OC[SiH2]O | 66.3 ± 0.6 | -1.0 ± 0.6 |
| CC[C@H]1O[SiH2]C=[O+][C@@H]1[S-] | 68.8 ± 2.1 | 56.2 ± 2.1 |
| CC[C@H]1O[SiH2]C=[O+][C@H]1[S-] | 68.9 ± 2.1 | 55.0 ± 2.1 |
| CC[C@H](C=S)O[Si@H]1CO1 | 71.3 ± 0.6 | 1.5 ± 0.6 |
| CCC(=C=S)O[SiH2]CO | 78.7 ± 0.6 | 25.4 ± 0.6 |